Computed reactant, transition state and product (gas phase, electronic energies; machine-learned potential, ±3 kJ/mol)

N/C=C/N=C1\COCS1 → N[C@H]1C=N[C@@]12COCS2 (ring closure (ring of 4))

Reactant (Å):
N -0.44 -1.58 -2.89
C -0.08 -1.31 -1.56
C 1.12 -0.88 -1.16
N 1.48 -0.59 0.16
C 0.73 0.14 0.88
C -0.53 0.92 0.51
O -0.57 2.05 1.36
C -0.30 1.62 2.66
S 1.12 0.48 2.56
H -1.02 -2.40 -2.99
H 0.34 -1.61 -3.52
H -0.88 -1.45 -0.84
H 1.95 -0.83 -1.86
H -1.42 0.30 0.67
H -0.50 1.25 -0.52
H -1.16 1.09 3.09
H -0.04 2.49 3.27

Transition state (Å), 131 kJ/mol above it:
N -0.75 -1.56 -1.80
C 0.26 -1.41 -0.88
C 1.53 -0.80 -1.14
N 1.90 -0.12 -0.07
C 0.66 0.05 0.53
C -0.37 1.03 0.01
O -0.45 2.09 0.96
C -0.61 1.50 2.22
S 0.58 0.09 2.29
H -1.24 -2.44 -1.85
H -0.65 -1.10 -2.69
H 0.23 -2.10 -0.05
H 2.12 -0.87 -2.05
H -1.35 0.55 -0.08
H -0.07 1.45 -0.94
H -1.62 1.11 2.36
H -0.36 2.23 2.98

Product (Å), at 45 kJ/mol:
N -0.81 -1.48 -1.45
C 0.32 -1.35 -0.56
C 1.68 -0.93 -1.05
N 1.84 0.14 -0.35
C 0.47 -0.00 0.24
C -0.49 1.12 -0.14
O -0.44 2.11 0.87
C -0.62 1.45 2.09
S 0.42 -0.06 2.03
H -0.94 -2.43 -1.75
H -0.71 -0.90 -2.27
H 0.34 -2.21 0.11
H 2.39 -1.34 -1.76
H -1.50 0.71 -0.24
H -0.19 1.60 -1.07
H -1.66 1.16 2.23
H -0.29 2.10 2.89

Bond lengths, start to saddle to product (Å; atoms in order): C2–C5 2.96, 2.07, 1.57